Lowest calculated barriers found (gas phase, no zero-point energy; relative to the pair in contact; products in contact; ±0.4 kcal/mol)

Reactant: CCC1C=CCC1.C[O-]
Product: CC[C-]1C=CCC1.CO
Barrier: 7.8 kcal/mol
Reaction energy: +6.6 kcal/mol

Reactant: CCC1C=CCC1.C[O-]
Product: CCC1C=C[CH-]C1.CO
Barrier: 9.3 kcal/mol
Reaction energy: +6.4 kcal/mol

Reactant: CCC1C=CCC1.C[O-]
Product: C1=CCC[CH-]1.C=C.CO
Barrier: 47.2 kcal/mol
Reaction energy: +30.0 kcal/mol